Loss of methylamine, calculated barrier and reaction energy (gas phase, electronic energies; products apart; closed-shell steps only; ±2 kJ/mol)

(barrier, reaction energy; kJ/mol)
CNC(O)C#CCF → CN.O=CC#CCF: 161, 58
CCP(C)/C=C/ONC → CCP(C)C=C=O.CN: 305, -118
CNNC(C)C(C)=O → CC(=N)C(C)=O.CN: 205, -41
CCC(O)(CC=N)NC → CCC(=O)CC=N.CN: 169, 45
COC(N)(CO)CCl → CN.O=C(CO)CCl: 276, 37
CNOC1CCO1 → CN.O=C1CCO1: 314, -179
CNCCCC=O → C=CCC=O.CN: 281, 86
CN[C@@H](O)O[C@@H](Cl)C(N)=S → CN.NC(=S)C(Cl)OC=O: 159, 29